Calculated reactions (gas phase, electronic energies; closed-shell steps only; from a machine-learned potential, ±0.6 kcal/mol)

**CN1CSCC(N)O1**
→ CN(O)CSCC=N: barrier 57.2 kcal/mol
→ C=NCSCC(N)O: barrier 61.2 kcal/mol
→ CN1CSC=CO1.N: barrier 75.1 kcal/mol
→ CN[C@@H]1O[C@H](N)CS1: barrier 78.0 kcal/mol

**CCCC1[BH-](C)[SH+]C(C)=C1Cl**
→ C.CCCC1BSC(C)=C1Cl: barrier 27.7 kcal/mol
→ CBSC(C)/C(Cl)=C\CCC: barrier 39.3 kcal/mol
→ CCC.C[BH-]1C=C(Cl)C(C)=[S+]1: barrier 52.4 kcal/mol
→ C[BH-]1[SH+]C(C)C2(Cl)CCCC12: barrier 90.5 kcal/mol

**O/C(=C(\F)S)C(F)P**
→ F.O/C(=C\P)C(F)=S: barrier 30.1 kcal/mol
→ F.O/C(=C/P)C(F)=S: barrier 36.9 kcal/mol
→ O/C(=C\F)C(F)=S.P: barrier 44.8 kcal/mol
→ O/C(=C\F)C(F)(P)S: barrier 53.5 kcal/mol
→ F.OC(=C=S)C(F)P: barrier 55.5 kcal/mol
→ O[C@@H](C(F)=S)[C@@H](F)P: barrier 59.0 kcal/mol
→ F.O/C(C=P)=C(\F)S: barrier 60.6 kcal/mol

**C=CC(OC/C=C/[N+](=O)[O-])OC(C)=O**
→ C=CC(OC/C=C/ON=O)OC(C)=O: barrier 61.8 kcal/mol
→ C=CC(OCC=C=[N+]([O-])O)OC(C)=O: barrier 64.4 kcal/mol
→ C=C=O.C=CC1OC=CCO1.O=NO: barrier 86.6 kcal/mol